Isomers, calculated energies in kJ/mol (gas phase, no zero-point energy; best shapes found)

isomer,energy
CC(C)(C=O)CSC(=S)C#N,0
CC1(C)CSC1OC(=S)C#N,28 ± 3
CC(C)(C)C(=S)OC(=S)C#N,36 ± 3
CC(C)(C=S)COC(=S)C#N,50 ± 3
CC(C)(C=O)CSN=C=C=S,183 ± 9